[R]C1CC(=O)NC1=O ([1,3] hydrogen shift): computed barriers against R (gas phase, no zero-point energy; closed-shell steps only; lowest routes found; from a machine-learned potential, ±3 kJ/mol)

R = bromo: O=C1CC(Br)C(=O)N1 → O=C1NC(O)=CC1Br

barrier, reaction energy (kJ/mol)
cyclobutyl: 328, +103
aminomethyl: 337, +107
chloromethyl: 336, +102
vinyl: 333, +102
propynyl: 335, +105
carboxymethyl: 342, +104
acetoxy: 333, +104
2-hydroxyethyl: 334, +100
methylsulfinyl: 332, +93
trifluoromethyl: 329, +98
bromo: 325, +94
dimethylphosphino: 329, +99
tert-butyl: 327, +101
dihydroxyboryl: 340, +100
allyl: 331, +106
hydroxy: 336, +105
silyl: 326, +97
cyanomethyl: 330, +97
methoxy: 333, +105
2-oxopropyl: 335, +104
mercapto: 327, +99
isopropenyl: 330, +100
trifluoromethoxy: 329, +98
oxiranyl: 329, +104
acetyl: 341, +106
methyl: 332, +104
ethyl: 331, +104
ethynyl: 334, +103
difluoromethyl: 337, +102
chloro: 327, +96
fluoromethyl: 332, +103
methoxymethyl: 339, +107
fluoro: 327, +99